Loss of hydrogen fluoride, calculated reaction energy (electronic energies, gas phase; products apart; closed-shell steps only; machine-learned potential, ±0.6 kcal/mol)

reaction energy in kcal/mol
- C=C(C)[C@H](F)[C@@H](F)NO → C=C(C)C(F)/C=N\O.F: +4.3
- C[C@H](SCC(=N)N)[C@@](C)(O)F → CC(=O)C(C)SCC(=N)N.F: +10.6
- O=C1C(CP)=CN(O)CN1F → F.O=c1ncn(O)cc1CP: -48.7
- CP(C)C1CN1F → CP(C)C1C=N1.F: -20.6
- CSCC(C)C(F)=S → CSCC(C)=C=S.F: +18.5